Lowest calculated barriers found (electronic energies, gas phase; products apart; closed-shell steps only)

From CCCCSN
  CCCC=S.N   activation energy 58.9 ± 0.4 kcal/mol   reaction energy 9.2 ± 0.4 kcal/mol  (loss of ammonia)
  C=CCC.NS   activation energy 59.2 ± 0.6 kcal/mol   reaction energy 25.8 ± 0.4 kcal/mol
  C=C.CCSN   activation energy 90.1 ± 0.4 kcal/mol   reaction energy 25.5 ± 0.4 kcal/mol  (loss of ethylene)

From CN/C(=C\B(C)O)COC
  C/N=C(\COC)CB(C)O   activation energy 54.0 ± 0.7 kcal/mol   reaction energy 4.8 ± 0.7 kcal/mol  ([1,3] hydrogen shift)
  C=C(CB(C)O)NC.C=O   activation energy 55.5 ± 0.7 kcal/mol   reaction energy 11.0 ± 0.7 kcal/mol  (loss of formaldehyde)

From CCC(=N)CNC1O[SiH2]1
  CCC(=N)C/[NH+]=C/O[SiH2-]   activation energy 45.5 ± 2.1 kcal/mol   reaction energy 11.8 ± 0.6 kcal/mol  (ring opening)
  CCC(=N)C/N=C\[SiH2]O   activation energy 49.2 ± 0.6 kcal/mol   reaction energy -32.0 ± 0.6 kcal/mol
  C=C(N)CC.N=C1O[SiH2]1   activation energy 62.8 ± 0.6 kcal/mol   reaction energy 15.5 ± 0.6 kcal/mol
  C/C=C(/N)CNC1O[SiH2]1   activation energy 70.6 ± 0.6 kcal/mol   reaction energy 3.7 ± 0.6 kcal/mol  ([1,3] hydrogen shift)
  CC/C(N)=C\NC1O[SiH2]1   activation energy 86.6 ± 0.6 kcal/mol   reaction energy 4.1 ± 0.6 kcal/mol  ([1,3] hydrogen shift)
  CCC#N.CNC1O[SiH2]1   activation energy 89.2 ± 0.7 kcal/mol   reaction energy 7.2 ± 0.6 kcal/mol

From C=C1SONCC1C
  C=C1C(C)CNS1=O   activation energy 24.3 ± 2.1 kcal/mol   reaction energy -33.4 ± 0.6 kcal/mol  ([1,2] shift of a group)
  CC(=S)C(C)CN=O   activation energy 36.3 ± 0.6 kcal/mol   reaction energy 1.1 ± 0.6 kcal/mol

From C=CC=C=C(C)C(S)C(N)=O
  C=CCC#CC.NC(=O)C=S   activation energy 39.5 ± 0.8 kcal/mol   reaction energy 27.2 ± 0.8 kcal/mol
  C=C/C=C\C(C)=C(\S)C(N)=O   activation energy 56.9 ± 0.8 kcal/mol   reaction energy -13.6 ± 0.8 kcal/mol  ([1,3] hydrogen shift)
  C=CCC1=C(C)C(C(N)=O)S1   activation energy 58.3 ± 0.9 kcal/mol   reaction energy -14.6 ± 0.8 kcal/mol
  CC1=C2C=CC[C@@](N)(O2)[C@H]1S   activation energy 63.1 ± 0.8 kcal/mol   reaction energy 17.2 ± 0.8 kcal/mol

From CC1=C(C(C)N)N1
  C=C1N[C-]1C(C)[NH3+]   activation energy 42.9 ± 0.5 kcal/mol   reaction energy 31.0 ± 0.5 kcal/mol  ([1,5] hydrogen shift)
  CC1=[C-][NH2+]1.CC=N   activation energy 43.2 ± 0.5 kcal/mol   reaction energy 34.6 ± 0.5 kcal/mol

From C/C(N)=C(/CS)N(O)[SiH3]
  C/C(N)=C(/CS)N[SiH2]O   activation energy 12.6 ± 0.7 kcal/mol   reaction energy -80.7 ± 0.6 kcal/mol
  C=C(C(C)=N)N(O)[SiH3].S   activation energy 36.4 ± 0.6 kcal/mol   reaction energy 15.0 ± 0.6 kcal/mol  (loss of hydrogen sulfide)

From COCO[C@@H]1NB[C@H]1C
  COCOBC(C)C=N   activation energy 37.8 ± 0.6 kcal/mol   reaction energy -11.8 ± 0.6 kcal/mol
  B=N.C/C=C/OCOC   activation energy 44.4 ± 0.6 kcal/mol   reaction energy 23.8 ± 0.6 kcal/mol  (retro-[2+2] cycloaddition)
  BNC(C=C)OCOC   activation energy 52.6 ± 0.6 kcal/mol   reaction energy 7.5 ± 0.6 kcal/mol
  COCOC1=[NH+][BH2-]C1C   activation energy 62.0 ± 0.7 kcal/mol   reaction energy 16.1 ± 0.6 kcal/mol  (hydrogen shift)
  B=NC(CC)OCOC   activation energy 96.1 ± 0.6 kcal/mol   reaction energy 4.4 ± 0.6 kcal/mol